Calculated barriers (gas phase, electronic energies; closed-shell steps only)

C#CC(CC)(NOC)C(C)=O
  C#CC(=N)CC.COC(C)=O   Ea = 55.4 ± 0.8 kcal/mol
  C=C.C=C=C(NOC)C(C)=O   Ea = 55.5 ± 0.8 kcal/mol
  C=C=C(CC)NOC.C=C=O   Ea = 64.4 ± 0.8 kcal/mol
  C=C1CONC1(CC)C(C)=O   Ea = 75.3 ± 2.1 kcal/mol
  C#CC(NCC)(OC)C(C)=O   Ea = 78.9 ± 0.9 kcal/mol